Easiest reactions found, calculated (gas phase, no zero-point energy; relative to separate molecules; machine-learned potential, ±1.1 kcal/mol)

reactant: C=[O+][O-].O=[N+]([O-])c1ccc(C2CS2)cc1
product: O=[N+]([O-])C1=CC=C([C@@H]2CS2)[C@@H]2OOC[C@H]12
barrier: 4.4 kcal/mol
reaction energy: -35.9 kcal/mol

reactant: C=[O+][O-].O=[N+]([O-])c1ccc(C2CS2)cc1
product: O=[N+]([O-])C1=CC=C([C@@H]2CS2)[C@H]2OOC[C@@H]12
barrier: 5.0 kcal/mol
reaction energy: -36.4 kcal/mol

reactant: C=[O+][O-].O=[N+]([O-])c1ccc(C2CS2)cc1
product: O=[N+]([O-])C1=C[C@@H]2OOC[C@]2([C@H]2CS2)C=C1
barrier: 6.1 kcal/mol
reaction energy: -31.9 kcal/mol

reactant: C=[O+][O-].O=[N+]([O-])c1ccc(C2CS2)cc1
product: O=[N+]([O-])c1ccc(C2COOCS2)cc1
barrier: 15.9 kcal/mol
reaction energy: -63.0 kcal/mol

reactant: C=[O+][O-].O=[N+]([O-])c1ccc(C2CS2)cc1
product: O=[N+]([O-])c1ccc(C2(COO)CS2)cc1
barrier: 18.8 kcal/mol
reaction energy: -53.7 kcal/mol